Isomers, calculated energies in kJ/mol (electronic energies, gas phase; best shapes found; machine-learned potential)

| isomer | energy |
|---|---|
| CC(C)=C(/N=C(/C)F)C(C)Br | 0 |
| CC/C(C)=C(\N=C\F)C(C)Br | 19 ± 3 |
| C=C(C)/C(=N\[C@@H](C)F)[C@@H](C)Br | 27 ± 3 |

| isomer | energy |
|---|---|
| N#COC(BN)=C=NS | 0 |
| N#CO/C(BN)=C/N=S | 1 ± 9 |
| N#COC1=[BH-]N[SH+]N=C1 | 41 ± 9 |

| isomer | energy |
|---|---|
| C[C@@]1(Br)OC[C@@](C)(O)O1 | 0 |
| COC(C)(Br)OC(C)=O | 13 ± 3 |
| CC(=O)COC(C)(O)Br | 29 ± 3 |

| isomer | energy |
|---|---|
| C=CC(Br)N(C)C(=O)NN | 0 |
| CN1/C(=N/N)OCCC1Br | 7 ± 3 |
| CN1C=CCOC1(Br)NN | 59 ± 3 |
| CN(/C=C\CO)/C(Br)=N/N | 113 ± 3 |
| CN(/C=C\CO)/C(Br)=N\N | 117 ± 3 |

| isomer | energy |
|---|---|
| CC(C)C(C)(O)C(=N)N | 0 |
| COC(=C(N)N)C(C)C | 111 ± 3 |
| CO/C(=C(/[NH-])[NH3+])C(C)C | 289 ± 3 |

| isomer | energy |
|---|---|
| O=C(S)C1=CCOCO1 | 0 |
| O=C1S[C@@H]2COCO[C@@H]12 | 46 ± 3 |
| O=C=C1OCOCC1S | 97 ± 3 |
| OC1=C2OCOCC2S1 | 105 ± 3 |
| C=C(S)C(=C=O)OCO | 125 ± 3 |
| COCOC(=C=O)C=S | 149 ± 3 |

| isomer | energy |
|---|---|
| C1CNCN1 | 0 |
| C=NCCN | 23 ± 1 |
| C=NCNC | 47 ± 1 |
| [CH-]1C[NH2+]CN1 | 310 ± 1 |

| isomer | energy |
|---|---|
| BC(F)(C=O)C(=C)N=C=O | 0 |
| B/C(F)=C/Oc1ncco1 | 23 ± 3 |
| B/C(F)=C/OC(=O)N=C=C | 78 ± 3 |

| isomer | energy |
|---|---|
| CC(C)C(F)C(=O)O | 0 |
| CC(C)C(O)C(=O)F | 16 ± 2 |
| CC(C)/C(O)=C(\O)F | 113 ± 2 |

| isomer | energy |
|---|---|
| C=C(C#[N+][O-])C=O | 0 |
| C=C=CC(=O)N=O | 85 ± 9 |
| C=C=C(C=O)N=O | 97 ± 2 |
| C=C1[C@@H]2O[C@]12N=O | 310 ± 2 |